Loss of hydrogen chloride, calculated (gas phase, electronic energies; products apart, ions in contact; closed-shell steps only; ±0.6 kcal/mol)

reaction energy in kcal/mol
CCC(O)(Cl)C1CC1 | C/C=C(\O)C1CC1.Cl | 19
CC1CSCN(Cl)C1 | CC1CN=CSC1.Cl | -15
NC(F)=C=CC(O)Cl | Cl.NC(F)=C=C=CO | 25
C[C@@H](O)[C@@H]1O[C@@](C)(Br)[C@H]1Cl | C[C@@H](O)C1=C[C@](C)(Br)O1.Cl | 25
N[C@@H](Cl)[C@H]1CCOC1 | Cl.N/C=C1/CCOC1 | 20
C=[N+](C)CCCl | C=[N+]1CCC1.Cl | 14